Computed reactions, easiest found (gas phase, electronic energies; reactants and products apart; closed-shell steps only)

Start: CCC(Br)(CS)OC#N

| product | barrier (kJ/mol) | reaction energy (kJ/mol) |
|---|---|---|
| C/C=C(\Br)CS.N=C=O | 143 ± 3 | -31 ± 3 |
| CC/C(Br)=C\S.N=C=O | 144 ± 3 | -31 ± 3 |
| CC/C(Br)=C/S.N=C=O | 154 ± 3 | -37 ± 3 |
| CCC(S)(CBr)OC#N | 198 ± 3 | -1 ± 3 |
| CCC1(Br)CSC(=N)O1 | 204 ± 3 | -93 ± 3 |
| Br.CC/C(=C\S)OC#N | 207 ± 3 | 85 ± 3 |
| Br.C/C=C(\CS)OC#N | 207 ± 3 | 88 ± 3 |
| C=S.CCC(Br)OC#N | 391 ± 3 | 127 ± 3 |

Start: C[C@@](N)(Cl)[C@H](N)PCCl

| product | barrier (kJ/mol) | reaction energy (kJ/mol) |
|---|---|---|
| CC(=N)C(N)PCCl.Cl | 92 ± 3 | 66 ± 3 |
| CC(=N)C(N)P(C)Cl.Cl | 206 ± 3 | -35 ± 3 |
| C=C(N)C(N)PCCl.Cl | 329 ± 3 | 85 ± 3 |

Start: CPC#C/C=C/[SiH2]N

| product | barrier (kJ/mol) | reaction energy (kJ/mol) |
|---|---|---|
| CP1=CC=1/C=C/[SiH2]N | 206 ± 9 | 9 ± 2 |
| CC(=C=P)/C=C/[SiH2]N | 299 ± 9 | -7 ± 2 |

Start: O=C(Cl)OC1[BH-]2C(O)[NH+]21

| product | barrier (kJ/mol) | reaction energy (kJ/mol) |
|---|---|---|
| O=C[BH-]1[NH2+]C1OC(=O)Cl | 44 ± 3 | -77 ± 3 |

Start: CCC(C)(C)OC(C)(O)S

| product | barrier (kJ/mol) | reaction energy (kJ/mol) |
|---|---|---|
| CCC(C)(C)OC(C)=O.S | 106 ± 3 | -46 ± 3 |
| CC(O)=S.CCC(C)(C)O | 148 ± 3 | -4 ± 3 |
| CC(=O)S.CCC(C)(C)O | 163 ± 3 | -12 ± 3 |
| CCC(C)(C)OC(C)=S.O | 166 ± 3 | -2 ± 3 |
| C=C(C)CC.CC(O)(O)S | 246 ± 3 | 51 ± 3 |
| C=C(S)OC(C)(C)CC.O | 266 ± 3 | 71 ± 3 |

Start: CC1=NCNNC1=O

| product | barrier (kJ/mol) | reaction energy (kJ/mol) |
|---|---|---|
| CC1=NCNN=C1O | 199 ± 2 | 30 ± 2 |
| C=C1[N-]CN[NH+]=C1O | 234 ± 2 | 220 ± 2 |
| CC1=C([O-])[NH+]=NCN1 | 255 ± 2 | 122 ± 3 |
| CC1=C([O-])[NH2+]NC=N1 | 270 ± 2 | 166 ± 2 |
| C=C1NCNNC1=O | 295 ± 2 | 27 ± 2 |
| C=NC(C)=C=O.N=N | 300 ± 2 | 263 ± 2 |
| C/C(=N/C=N)C(=N)O | 307 ± 2 | -7 ± 2 |
| CC1=NCN2NC12O | 310 ± 2 | 109 ± 2 |
| C/C(C=O)=N/CN=N | 377 ± 2 | 150 ± 2 |

Start: CC(=O)/[NH+]=C/CCl

| product | barrier (kJ/mol) | reaction energy (kJ/mol) |
|---|---|---|
| CC1=[NH+]C(CCl)O1 | 156 ± 2 | 46 ± 2 |
| CC(=[OH+])/N=C/CCl | 184 ± 2 | 47 ± 2 |
| CC(=[OH+])C(=N)CCl | 267 ± 2 | 105 ± 2 |
| C=C(O)/[NH+]=C/CCl | 321 ± 2 | 36 ± 2 |

Start: C=C1PNC1=O.C=CB1OC1N

| product | barrier (kJ/mol) | reaction energy (kJ/mol) |
|---|---|---|
| C[C@@H](CC1=P2=[NH+][C@]12[O-])B1O[C@H]1N | 92 ± 4 | -87 ± 4 |
| N[C@@H]1OB1CCCC1=P2=[NH+][C@]12[O-] | 104 ± 4 | -95 ± 4 |
| [NH2+]=CB([O-])C1COC23N[PH]2=C3C1 | 147 ± 4 | -55 ± 4 |
| C=C1PN(CCB2OC2N)C1=O | 219 ± 4 | -88 ± 4 |

Start: C=NCC1SC1=C

| product | barrier (kJ/mol) | reaction energy (kJ/mol) |
|---|---|---|
| C=NCC1CC1=S | 166 ± 9 | 46 ± 2 |
| C=NC/C=C1/CS1 | 167 ± 9 | 7 ± 2 |
| C=NCCC1=CS1 | 177 ± 2 | 92 ± 2 |
| C=N/C=C/C(=C)S | 222 ± 2 | -43 ± 2 |
| C=C=C(S)CN=C | 270 ± 9 | 34 ± 2 |
| C#CC(S)CN=C | 306 ± 2 | 46 ± 2 |
| C=CS/C=C/N=C | 308 ± 2 | -17 ± 2 |

Start: CBCC(C)CC(C)=C=O

| product | barrier (kJ/mol) | reaction energy (kJ/mol) |
|---|---|---|
| CB1C[C@@H](C)C[C@]1(C)C=O | 27 ± 3 | -101 ± 3 |
| CBCC(=C=O)CC(C)C | 205 ± 3 | 16 ± 3 |
| CBC[C@@H]1CC(=O)[C@@H](C)C1 | 269 ± 3 | -80 ± 3 |
| C=C(C=O)CC(C)CBC | 275 ± 3 | -1 ± 3 |

Start: C=C(CP)C(=S)CCO

| product | barrier (kJ/mol) | reaction energy (kJ/mol) |
|---|---|---|
| CC1(C(=S)CCO)CP1 | 194 ± 9 | -20 ± 3 |
| CC1(CP)OCCC1=S | 228 ± 3 | -54 ± 3 |
| PCC1=C(S)CCOC1 | 269 ± 3 | -41 ± 3 |
| C/C(CP)=C1\CCOS1 | 298 ± 3 | 2 ± 3 |
| C=C(CP)C(C)=S.C=O | 378 ± 3 | 76 ± 3 |

Start: C/C=C(\N)P(CC)CCCF

| product | barrier (kJ/mol) | reaction energy (kJ/mol) |
|---|---|---|
| C=C.CC/C(N)=P/CCCF | 240 ± 3 | 112 ± 3 |
| C=CCP(CC)/C(N)=C/C.F | 270 ± 3 | 55 ± 3 |
| C/[C-]=C(\N)[PH+](CC)CCCF | 314 ± 3 | 264 ± 3 |
| CCP(CCCF)C(C)C=N | 330 ± 3 | 5 ± 3 |
| CCP1CC[C@@H](F)[C@H](C)[C@H]1N | 432 ± 3 | -71 ± 3 |